Computed activation energies (gas phase, electronic energies; relative to separate molecules)

product, barrier (kJ/mol)

Start: C=C(N)[SiH3].NPC1CC1=S
N=C([SiH3])C[C@@]1(S)C[C@H]1PN	45 ± 3  (addition)
N[C@@H]([SiH3])CNP[C@H]1CC1=S	247 ± 3  (addition)

---

Start: [BH3-][O+]1CC1CCO
BOCCCCO	159 ± 2
BOC(C)CCO	176 ± 2
BO.C=CCCO	209 ± 2
[BH3-]/[O+]=C\CCCO	219 ± 9
O.[BH3-][O+]1CC1C=C	277 ± 2  (loss of water)

---

Start: C#CP(C)C=N.O=C1N=CCN1
C#CP(C)C=N.OC1=NCC=N1	53 ± 4
C=C=[P+](C)C=N.O=c1[n-]cc[nH]1	168 ± 9  (hydrogen transfer between molecules)
CP(C=N)C1=COC2=NC1CN2	247 ± 4  ([4+2] cycloaddition)

---

Start: CCN(C)C(C)(C)/N=C/CO
C/C=N/C.CC(C)=NCCO	209 ± 3
C=O.[C-]#[N+]C(C)(C)N(C)CC.[H][H]	357 ± 3

---

Start: C=Cc1cc(=O)so1.O=C1CC=C=N1
O=C1C[C@@H]2CC=C3OSC(=O)[C@H]3C2=N1	-2 ± 9  ([4+2] cycloaddition)
C=Cc1cc(=O)so1.O=C1C=CC=N1	114 ± 9  (hydrogen shift, carried by another molecule)

---

Start: CO/C(SCN)=C(/C)Br
C=N.COC(=S)C(C)Br	132 ± 3
COC(=S)C(C)(Br)CN	165 ± 3  ([1,3] shift of a group)